Computed activation energies (gas phase, no zero-point energy; relative to separate molecules; closed-shell steps only)

**CNC([SiH3])(NPC)SCN**
  CNC([SiH2][PH](C)=N)SCN   Ea = 246 ± 3 kJ/mol
**CONC(=S)SC(F)CO**
  CO/N=C(/S)SC(F)CO   Ea = 140 ± 3 kJ/mol  ([1,3] hydrogen shift)
  C=O.N=C(S)SC(F)CO   Ea = 165 ± 3 kJ/mol  (loss of formaldehyde)
  CON[C@]1(S)OC[C@@H](F)S1   Ea = 203 ± 3 kJ/mol
  CONC(=S)OCC(F)S   Ea = 252 ± 3 kJ/mol
**CC[C@](F)(NC)[C@@H](C)F**
  CC/C(=N\C)C(C)F.F   Ea = 161 ± 3 kJ/mol  (loss of hydrogen fluoride)
  CC/C(NC)=C(\C)F.F   Ea = 176 ± 3 kJ/mol  (loss of hydrogen fluoride)
  C=CC(F)(CC)NC.F   Ea = 284 ± 3 kJ/mol  (loss of hydrogen fluoride)
  CCC(C)C(F)(F)NC   Ea = 347 ± 3 kJ/mol
  C.CC[C@]1(F)N[C@]1(C)F   Ea = 440 ± 9 kJ/mol  (loss of methane)
  CC/C(F)=N\C.CCF   Ea = 463 ± 3 kJ/mol
**C=C/C=C/OC.COC(=O)OCC(C)=O**
  CO[C@H]1C=CCO[C@@]1(OC)OCC(C)=O   Ea = 222 ± 3 kJ/mol  ([4+2] cycloaddition)
**CCCC(C(C)C)C(C)C**
  C=C.CC(C)C(C)C(C)C   Ea = 394 ± 9 kJ/mol  (loss of ethylene)
**COC(=O)OCCl.F**
  COC(O)(F)OCCl   Ea = 138 ± 2 kJ/mol  (addition)
  CO.O=C(F)OCCl   Ea = 190 ± 2 kJ/mol
  COC(=O)F.OCCl   Ea = 197 ± 2 kJ/mol
  CF.O=C(O)OCCl   Ea = 283 ± 3 kJ/mol
**C#N.COC(=O)OCN**
  COC(=O)OCNC=N   Ea = 243 ± 3 kJ/mol  (addition)
  N=CCOC(=O)OCN   Ea = 348 ± 3 kJ/mol  (addition)
**COC(=O)OCCN.Cl**
  COC(O)(Cl)OCCN   Ea = 83 ± 3 kJ/mol  (addition)
  COC(=O)Cl.NCCO   Ea = 159 ± 3 kJ/mol
**Cc1c[nH]sc1=O.N=C/C(Cl)=C/O**
  CC1=CNS[C@]1(O)[C@](Cl)(C=N)C=O   Ea = 105 ± 4 kJ/mol  (addition)
  C[C@]1([C@@](Cl)(C=N)C=O)CNSC1=O   Ea = 194 ± 4 kJ/mol  (addition)
**C=[N+]=[N-].COC(=O)OCC(F)(F)F**
  COC1(OCC(F)(F)F)N=NCO1   Ea = 163 ± 4 kJ/mol  ([3+2] cycloaddition)
**C=P.COC(=O)OCc1ccc(OC)cc1**
  COC(=O)OC[C@@]12C=C[C@@](OC)(C=C1)PC2   Ea = 85 ± 5 kJ/mol  ([4+2] cycloaddition)
**C=C(/C(=C/N)[C@H](C)S)[C@H](C)F**
  C[C@H](F)C1=C([C@H](C)S)[C@H](N)C1   Ea = 147 ± 3 kJ/mol  (ring closure (ring of 4))
  C=C(/C(C=N)=C/C)C(C)F.S   Ea = 172 ± 3 kJ/mol  (loss of hydrogen sulfide)
  C=C([C@H](C)F)[C@@H](C=N)[C@H](C)S   Ea = 185 ± 3 kJ/mol
  C/C(=C(\C=N)[C@H](C)S)[C@H](C)F   Ea = 195 ± 3 kJ/mol
  C=C=C(CN)C(C)S.C=CF   Ea = 330 ± 3 kJ/mol